Calculated start, saddle point and product (gas phase, no zero-point energy; from a machine-learned potential, ±0.03 eV)

CC[Si@@]1([C@H](F)OC)COCO1 → CC[Si@H](COC=O)[C@H](F)OC

Reactant (Å):
C 1.651 -0.296 -2.457
C 1.437 -1.268 -1.290
Si 0.109 -0.724 -0.122
C 0.441 1.075 0.406
F 1.789 1.203 0.794
O -0.387 1.383 1.460
C -0.321 2.749 1.851
C -1.702 -0.933 -0.625
O -2.081 -2.067 0.178
C -1.401 -2.013 1.408
O -0.034 -1.713 1.188
H 2.400 -0.672 -3.151
H 0.731 -0.142 -3.023
H 1.991 0.677 -2.102
H 2.361 -1.384 -0.720
H 1.175 -2.261 -1.662
H 0.321 1.811 -0.403
H -1.085 2.900 2.606
H -0.519 3.398 0.993
H 0.658 2.983 2.264
H -1.890 -1.197 -1.662
H -2.318 -0.064 -0.367
H -1.483 -2.995 1.864
H -1.831 -1.240 2.053

Transition state (Å), 3.06 eV above it:
C 1.847 -0.098 -2.067
C 1.586 -1.148 -0.982
Si 0.034 -0.846 0.013
C 0.234 1.045 0.412
F 1.534 1.274 0.921
O -0.697 1.434 1.345
C -0.715 2.837 1.581
C -1.743 -1.070 -0.649
O -2.255 -1.906 0.445
C -1.175 -2.372 1.077
O -0.152 -2.720 0.367
H 2.707 -0.380 -2.674
H 0.996 0.004 -2.743
H 2.054 0.879 -1.637
H 2.428 -1.171 -0.284
H 1.515 -2.147 -1.412
H 0.173 1.691 -0.476
H -1.527 3.029 2.276
H -0.892 3.378 0.649
H 0.227 3.167 2.017
H -1.796 -1.631 -1.581
H -2.397 -0.203 -0.689
H -1.402 -2.838 2.031
H -0.572 -1.000 1.542

Product (Å), at 0.85 eV:
C 1.636 -0.474 -2.101
C 1.690 -1.074 -0.692
Si 0.282 -0.537 0.400
C 0.297 1.372 0.460
F 1.579 1.797 0.863
O -0.647 1.806 1.363
C -0.817 3.218 1.371
C -1.436 -0.969 -0.295
O -2.168 -1.958 0.475
C -1.518 -3.096 0.666
O -0.400 -3.327 0.278
H 2.458 -0.839 -2.716
H 0.709 -0.736 -2.614
H 1.707 0.613 -2.075
H 2.620 -0.781 -0.201
H 1.682 -2.163 -0.739
H 0.145 1.862 -0.513
H -1.630 3.432 2.057
H -1.075 3.574 0.370
H 0.090 3.714 1.708
H -1.351 -1.332 -1.322
H -2.089 -0.101 -0.288
H -2.138 -3.797 1.228
H 0.385 -0.996 1.796

Changing bonds at start, saddle and product (Å; atoms numbered as listed): Si3-O11 1.65, 1.92, 2.88; C10-H24 1.09, 1.57, 3.05; Si3-H24 2.96, 1.65, 1.47